Lowest calculated barriers found (electronic energies, gas phase; reactants and products apart; closed-shell steps only)

Reactions of CCOC(=N)OCCl
1. C=C.NC(=O)OCCl; Ea = 215 ± 2 kJ/mol, ΔE = -2 ± 2 kJ/mol  (loss of ethylene)
2. CCOC(=O)NCCl; Ea = 260 ± 2 kJ/mol, ΔE = -111 ± 2 kJ/mol  ([1,3] shift of a group)
3. C=C.N=C(O)OCCl; Ea = 285 ± 2 kJ/mol, ΔE = 68 ± 2 kJ/mol  (loss of ethylene)
4. CCOC#N.OCCl; Ea = 296 ± 2 kJ/mol, ΔE = 97 ± 2 kJ/mol
5. CCO.N#COCCl; Ea = 302 ± 2 kJ/mol, ΔE = 128 ± 2 kJ/mol  (loss of ethanol)
6. CCNC(=O)OCCl; Ea = 302 ± 2 kJ/mol, ΔE = -94 ± 2 kJ/mol  ([1,3] shift of a group)
7. CCO[C]N.O=CCl; Ea = 359 ± 2 kJ/mol, ΔE = 147 ± 2 kJ/mol
8. CC=O.N=COCCl; Ea = 403 ± 2 kJ/mol, ΔE = 70 ± 2 kJ/mol  (loss of acetaldehyde)

Reactions of CC(=O)CN=S.NN(Cl)C(=O)O
1. CC(=O)CNSOC(=O)N(N)Cl; Ea = 9 ± 9 kJ/mol, ΔE = -111 ± 9 kJ/mol  (addition)
2. CC(O)(CN=S)OC(=O)N(N)Cl; Ea = 28 ± 9 kJ/mol, ΔE = -42 ± 9 kJ/mol  (addition)
3. CC(=O)CN(S)OC(=O)N(N)Cl; Ea = 239 ± 9 kJ/mol, ΔE = 46 ± 9 kJ/mol  (addition)

Reactions of N=C(CCON)C(F)=S
1. N=C1CCONSC1F; Ea = 244 ± 3 kJ/mol, ΔE = -18 ± 3 kJ/mol
2. NC1=C(F)SNOCC1; Ea = 272 ± 3 kJ/mol, ΔE = 2 ± 3 kJ/mol
3. [NH-]/C(=C/CON)C(F)=[SH+]; Ea = 296 ± 9 kJ/mol, ΔE = 256 ± 9 kJ/mol  ([1,4] hydrogen shift)